[1,3] hydrogen shift, calculated reaction energy (electronic energies, gas phase; closed-shell steps only; from a machine-learned potential)

reaction energy in kcal/mol
- NC1=N[C@H](O)[C@](N)(O)O1 → N=C1N[C@H](O)[C@](N)(O)O1: 3.6 ± 0.6
- C=NSNC(=C)F → C=NS/N=C(/C)F: -14.1 ± 0.5
- O=CC1C=CCC=C1 → OC=C1C=CCC=C1: -1.3 ± 0.3
- C=C(C)CC(C)(C)/N=N/C → C=NNC(C)(C)CC(=C)C: 2.7 ± 0.7
- COC[C@@H]1C=C[C@@H](N)C=C1 → COC[C@H]1C=[C-][C@H]([NH3+])C=C1: 71.4 ± 0.7
- CC(=O)C[C@@H]1C=C[C@H](C(F)(F)F)C=C1 → CC(=O)CC1C=CC(C(F)(F)F)=CC1: 0.3 ± 1.0